Computed activation energies (gas phase, electronic energies; relative to separate molecules; machine-learned potential)

C=CC(=O)C(=O)CC(C)O
  C=C[C@@]1(O)O[C@H](C)CC1=O   activation energy 40.9 ± 0.4 kcal/mol
  C=CC(=O)/C(O)=C/C(C)O   activation energy 52.4 ± 0.4 kcal/mol
  CC1CC(=O)C(=O)CCO1   activation energy 60.5 ± 0.4 kcal/mol
  C[C@@H]1C(=O)C(=O)C[C@@]1(C)O   activation energy 74.7 ± 2.0 kcal/mol
  CC1CC(=O)C(O)=CCO1   activation energy 77.8 ± 0.4 kcal/mol
  C=CC(=O)C(C)=O.CC=O   activation energy 89.4 ± 0.4 kcal/mol  (loss of acetaldehyde)
  CC1(O)CCC(=O)C(=O)C1   activation energy 90.2 ± 0.4 kcal/mol
  C.C=CC(=O)C(=O)CC=O   activation energy 91.7 ± 0.4 kcal/mol  (loss of methane)

* * *

C#Cc1cccnc1C(=C)C
  CC1=c2ncccc2=C=CC1   activation energy 37.9 ± 0.8 kcal/mol  (ring closure (ring of 6))
  C[C@@]12C=C=C3C=CC=N[C@]31C2   activation energy 64.7 ± 2.1 kcal/mol

* * *

Oc1ccccc1.SC1=CCC1
  O=C1C=CC=CC1C1(S)CCC1   activation energy 31.5 ± 0.8 kcal/mol  (addition)
  OC1=CC=C[C@@H]([C@@H]2CCC2=S)C1   activation energy 35.6 ± 0.8 kcal/mol  (addition)
  O[C@@]1([C@H]2CCC2=S)C=CC=CC1   activation energy 38.4 ± 0.8 kcal/mol  (addition)
  O[C@@H]1C=CC=C[C@H]1[C@@H]1CCC1=S   activation energy 43.4 ± 0.9 kcal/mol  (addition)
  SC1(Oc2ccccc2)CCC1   activation energy 43.5 ± 0.8 kcal/mol  (addition)
  OC1=CC=CCC1SC1=CCC1   activation energy 55.2 ± 2.2 kcal/mol  (addition)